Lowest calculated barriers found (gas phase, electronic energies; reactants and products apart; closed-shell steps only)

reaction, reaction energy, barrier (kcal/mol)
CCO.FC(F)(F)O[SiH2]Cl >> CCO[SiH2]OC(F)(F)F.Cl  -5 ± 1  14 ± 1
CCO.FC(F)(F)O[SiH2]Cl >> CCO[SiH2]Cl.OC(F)(F)F  -5 ± 1  16 ± 1
CCO.FC(F)(F)O[SiH2]Cl >> CCO[SiH](Cl)OC(F)(F)F.[H][H]  -26 ± 1  25 ± 1
[O+]#CC=P(=C=N[BH2-]CC=S)CCl >> [OH+]=C=CP(#C/N=[BH-]\CC=S)CCl  57 ± 2  71 ± 2
CC[C@@H]1C[C@@H](C)C1=S >> CCC1=C(S)C(C)C1  4 ± 1  51 ± 1
CC[C@@H]1C[C@@H](C)C1=S >> CCC1CC(C)=C1S  4 ± 1  51 ± 1
CC[C@@H]1C[C@@H](C)C1=S >> C=C.CC1CC=C1S  34 ± 1  56 ± 1
CC[C@@H]1C[C@@H](C)C1=S >> C=CCC(C=S)CC  5 ± 1  67 ± 1